Computed reactions and their energies (gas phase, no zero-point energy; from a machine-learned potential, ±0.6 kcal/mol)

Reactant: C/N=C(/S)CC=O
Product: CNC(=S)CC=O
Reaction energy: -16 kcal/mol


Reactant: ClC1=C2OC(Cl)(C1)[SiH2]2
Product: Cl[C@]12[C]O[C@](Cl)(C1)[SiH2]2
Reaction energy: -2 kcal/mol

Reactant: ClC1=C2OC(Cl)(C1)[SiH2]2
Product: O=C1[SiH2][C@]2(Cl)C[C@]12Cl
Reaction energy: -44 kcal/mol

Reactant: ClC1=C2OC(Cl)(C1)[SiH2]2
Product: O=C(Cl)CC(Cl)=C=[SiH2]
Reaction energy: -34 kcal/mol